Easiest reactions found, calculated (electronic energies, gas phase; reactants and products apart; from a machine-learned potential, ±2 kJ/mol)

# C#CB(O)O.CBC

| product | barrier (kJ/mol) | reaction energy (kJ/mol) | kind |
|---|---|---|---|
| CB(C)/C=C/B(O)O | 29 | -170 | addition |
| C=C(B(C)C)B(O)O | 36 | -165 | addition |
| C#CB(O)OB(C)C.[H][H] | 80 | -101 |  |
| CB(C)C#CB(O)O.[H][H] | 94 | -41 |  |
| CB/C(=C\C)B(O)O | 99 | -127 |  |
| CB/C=C(\C)B(O)O | 99 | -127 |  |

* * *

# C=C1OCNCC1=S

| product | barrier (kJ/mol) | reaction energy (kJ/mol) | kind |
|---|---|---|---|
| C=NCC(=S)C(C)=O | 191 | 4 |  |
| C=NCC(=S)C(=C)O | 202 | 21 |  |
| C=C1OCN2CC12S | 208 | 51 |  |
| C=C1OCNC=C1S | 249 | -17 | [1,3] hydrogen shift |
| C=C(S)C(=C)OC=N | 276 | 27 |  |

* * *

# C=CC(=O)CCC(=O)C=O

| product | barrier (kJ/mol) | reaction energy (kJ/mol) | kind |
|---|---|---|---|
| C=CC1(O)CC=C(C=O)O1 | 178 | 23 |  |
| O=CC12CCC(=CCO1)O2 | 210 | 126 |  |
| O=CC1=CCC(=O)CCO1 | 221 | -4 |  |
| C=CC1(O)CCC(=C=O)O1 | 227 | 82 |  |
| O=C=C1CCC(=O)CCO1 | 245 | 53 |  |
| C=C/C(O)=C/CC(=O)C=O | 313 | 28 | [1,3] hydrogen shift |